Calculated reaction energies (electronic energies, gas phase; closed-shell steps only; ±3 kJ/mol)

reactant: CC=C=C([CH3:1])[N:2](C)NCC
product: C/C=[C-]/C(=[CH2:1])[NH+:2](C)NCC
bonds: broken C1–H3; formed N2–H3
reaction energy: +221 kJ/mol